Computed activation energies (gas phase, electronic energies; relative to the pair in contact; closed-shell steps only; ±2 kJ/mol)

C=[N+]([O-])[O-:3].CS[CH2:1][F:2]>>C=[N+]([O-])[O:3][CH2:1]SC.[F-:2]
broken C1–F2; formed C1–O3
barrier 135 kJ/mol

C=[N+]([O-])[O-:3].FC[S:1][CH3:2]>>C=[N+]([O-])[O:3][CH3:2].FC[S-:1]
broken S1–C2; formed C2–O3
barrier 143 kJ/mol

C=[N+:2]([O-])[O-:3].C[S:1]CF>>C=[N:2][O-].C[S:1](CF)=[O:3]
broken N2–O3; formed S1–O3
barrier 253 kJ/mol

C=[N+]([O-])[O-:3].C[S:2][CH2:1]F>>C=[N+]([O-])[O:3][CH2:1]F.C[S-:2]
broken C1–S2; formed C1–O3
barrier 299 kJ/mol

C=[N+]([O-])[O-:3].O=[S:1](=O)(CO)[CH3:2]>>C=[N+]([O-])[O:3][CH3:2].O=[S:1]([O-])CO
broken S1–C2; formed C2–O3
barrier 279 kJ/mol

CS(=O)(=O)C[OH:1].[O-][N+:3](=[CH2:2])[O-:4]>>CS(=O)(=O)C[O:1][N:3]([O-])[CH:2].[OH2:4]
broken O1–H5, C2–H6, N3–O4; formed O1–N3, H5–O4, O4–H6
barrier 281 kJ/mol

C[S:1](=O)(CO)=[O:2].[O-][N+:4](=[CH2:3])[O-:5]>>C[S:1](=O)(CO)=[O:5].O=[N:4][CH2:3][O-:2]
broken S1–O2, N4–O5; formed S1–O5, O2–C3
barrier 296 kJ/mol